Easiest reactions found, calculated (electronic energies, gas phase; products apart; machine-learned potential)

C=C(C)CCC(C)C=N

| product | barrier (kcal/mol) | reaction energy (kcal/mol) | kind |
|---|---|---|---|
| CC1=CC[C@@H](C)[C@H](N)C1 | 43.3 ± 0.7 | -18.6 ± 0.6 |  |
| CC1(C)CCC1(C)C=N | 84.7 ± 0.6 | +1.6 ± 0.6 |  |
| CC1(C)CCC(C=N)C1 | 92.9 ± 0.7 | -15.6 ± 0.6 |  |
| C#N.C=C(C)CCCC | 103.7 ± 2.1 | +9.6 ± 0.6 | loss of hydrogen cyanide |
| C[C@@H]1CC[C@@H](C)C(=N)C1 | 109.8 ± 0.7 | -24.7 ± 0.6 |  |